[R]C1=CCC1 with methylenetrimethylphosphorane ([2+2] cycloaddition): calculated barriers against R (gas phase, no zero-point energy; relative to separate molecules; lowest routes found; ±0.9 kcal/mol)

R = trifluoromethyl: C=P(C)(C)C.FC(F)(F)C1=CCC1 → CP1(C)(C)CC2(C(F)(F)F)CCC21

| R | barrier (kcal/mol) | reaction energy (kcal/mol) |
|---|---|---|
| trifluoromethyl | 23 | -17 |
| methoxycarbonyl | 24 | -14 |
| difluoromethyl | 24 | -15 |
| acetyl | 25 | -12 |
| propargyl | 29 | -12 |